Easiest reactions found, calculated (gas phase, no zero-point energy; products apart; from a machine-learned potential)

reactant: Cl[C@@]12CC[C@@H]1[SiH2]2
product: Cl[SiH2]C1=CCC1
reaction energy: -46.8 ± 0.4 kcal/mol
barrier: 45.3 ± 0.5 kcal/mol

reactant: Cl[C@@]12CC[C@@H]1[SiH2]2
product: ClC1=CCC[SiH2]1
reaction energy: -40.4 ± 0.4 kcal/mol
barrier: 63.3 ± 0.4 kcal/mol

reactant: Cl[C@@]12CC[C@@H]1[SiH2]2
product: ClC1=C[SiH2]CC1
reaction energy: -43.9 ± 0.4 kcal/mol
barrier: 64.0 ± 0.4 kcal/mol

reactant: Cl[C@@]12CC[C@@H]1[SiH2]2
product: C=C.ClC1=C[SiH2]1
reaction energy: 23.3 ± 0.4 kcal/mol
barrier: 66.5 ± 2.0 kcal/mol

* * *

reactant: CC(=O)/C=C/OC(C)S
product: CC(=O)CC=O.CC=S
reaction energy: 12.6 ± 0.6 kcal/mol
barrier: 34.9 ± 0.6 kcal/mol

reactant: CC(=O)/C=C/OC(C)S
product: CC1=C[C@@H](O[C@@H](C)S)O1
reaction energy: 23.6 ± 0.6 kcal/mol
barrier: 38.1 ± 0.6 kcal/mol

reactant: CC(=O)/C=C/OC(C)S
product: CC(=O)/C=C/O.CC=S
reaction energy: 15.2 ± 0.6 kcal/mol
barrier: 47.6 ± 0.6 kcal/mol

reactant: CC(=O)/C=C/OC(C)S
product: CC(=O)[C@@H]1CO[C@H](C)S1
reaction energy: -12.5 ± 0.6 kcal/mol
barrier: 61.6 ± 2.1 kcal/mol

reactant: CC(=O)/C=C/OC(C)S
product: C=CS.CC(=O)/C=C/O
reaction energy: 17.9 ± 0.6 kcal/mol
barrier: 61.9 ± 0.6 kcal/mol

reactant: CC(=O)/C=C/OC(C)S
product: C.CC(=O)/C=C/OC=S
reaction energy: 14.4 ± 0.6 kcal/mol
barrier: 90.8 ± 2.1 kcal/mol

* * *

reactant: CC12CN1NC(Cl)=C2O
product: CC1=C(O)[C-](Cl)[NH+]=NC1
reaction energy: -3.6 ± 0.7 kcal/mol
barrier: 9.2 ± 0.6 kcal/mol

reactant: CC12CN1NC(Cl)=C2O
product: C=N/C(C)=C(/O)C(=N)Cl
reaction energy: -26.6 ± 0.6 kcal/mol
barrier: 41.1 ± 2.1 kcal/mol

* * *

reactant: C=C(C)C(C)(C)OCO
product: CC(C)=C(C)C.O=CO
reaction energy: -9.3 ± 0.4 kcal/mol
barrier: 44.1 ± 0.4 kcal/mol

reactant: C=C(C)C(C)(C)OCO
product: C=C(C)C(C)(C)O.C=O
reaction energy: 16.6 ± 0.4 kcal/mol
barrier: 46.6 ± 0.4 kcal/mol

reactant: C=C(C)C(C)(C)OCO
product: CC1(C)OCOC1(C)C
reaction energy: -14.0 ± 0.4 kcal/mol
barrier: 51.4 ± 0.4 kcal/mol

reactant: C=C(C)C(C)(C)OCO
product: CC1COCOC1(C)C
reaction energy: -11.4 ± 0.4 kcal/mol
barrier: 72.9 ± 0.4 kcal/mol